Calculated reactions, lowest barriers found (electronic energies, gas phase; products apart; ±0.02 eV)

CCN(C)/C=C/Cl
1. C=[N+]([CH-]CCl)CC; Ea = 2.04 eV   ΔE = +0.99 eV  ([1,4] hydrogen shift)
2. C/N=C\CCl.C=C; Ea = 2.67 eV   ΔE = +0.98 eV  (loss of ethylene)
3. C=C.CN/C=C/Cl; Ea = 3.31 eV   ΔE = +1.03 eV  (loss of ethylene)
4. C#CN(C)CC.Cl; Ea = 3.37 eV   ΔE = +1.48 eV  (loss of hydrogen chloride)